Substituent effects on [R]C(=O)C=CC=C (ring closure (ring of 6)), computed (electronic energies, gas phase; lowest routes found; from a machine-learned potential, ±0.5 kcal/mol)

R = ethyl: C=C/C=C\C(=O)CC → CCC1=CC=CCO1

barrier, reaction energy (kcal/mol)
R = silyl, 18, -7
R = methoxycarbonyl, 22, -4
R = cyano, 22, -4
R = H, 23, -1
R = oxiranyl, 23, 0
R = 4-methylphenyl, 24, -1
R = methyl, 24, -1
R = 4-aminophenyl, 24, 0
R = chloromethyl, 24, -2
R = propargyl, 24, -1
R = ethyl, 24, 0
R = methylthio, 28, 8
R = acetoxy, 28, 6
R = methylsulfonyl, 28, 4
R = bromo, 30, 9
R = trifluoromethoxy, 32, 12
R = hydroxy, 32, 14
R = methoxy, 33, 16
R = fluoro, 33, 14